Computed reactant, transition state and product (electronic energies, gas phase; ±1.2 kcal/mol)

Sc1cccs1 → C1=C[C@@H]2S[C@@H]2S1

10
reactant, positions in Å
C 0.8 -0.1 -0.4
C 0.8 -0.5 1.0
C -0.3 -0.2 1.6
S -1.5 0.5 0.6
C -0.4 0.5 -0.8
S -0.8 1.2 -2.3
H 1.7 -0.2 -1.1
H 1.7 -1.0 1.4
H -0.6 -0.5 2.6
H -1.5 0.2 -2.8

10
transition state, 50.7 kcal/mol above the reactant
C 0.7 -0.1 -0.6
C 0.8 -0.5 0.8
C -0.4 -0.2 1.4
S -1.6 0.5 0.5
C -0.5 0.5 -1.0
S -0.6 1.8 -2.2
H 1.5 -0.2 -1.3
H 1.6 -1.0 1.2
H -0.6 -0.5 2.5
H -1.0 -0.3 -1.6

10
product, +15.6 kcal/mol relative to the reactant
C 0.6 -0.1 -0.7
C 0.8 -0.2 0.7
C -0.3 -0.1 1.4
S -1.8 0.0 0.5
C -0.8 0.1 -1.0
S 0.1 1.6 -1.4
H 1.2 -0.6 -1.4
H 1.8 -0.2 1.2
H -0.4 -0.1 2.5
H -1.3 -0.4 -1.9

Changing bonds at start, saddle and product (Å; atoms numbered as listed): S6–H10 1.34, 2.23, 2.48; C1–S6 2.80, 2.87, 1.84; C5–H10 2.34, 1.12, 1.08